Loss of hydrogen sulfide: 12 computed examples (gas phase, no zero-point energy; products apart; closed-shell steps only)

reaction energy, barrier in kJ/mol
CN1CCSCC1(O)S → CN1CCSCC1=O.S: -15 ± 3, 94 ± 3
CN1CCSCC1(O)S → CN1CCSC=C1O.S: +80 ± 3, 144 ± 3
C[C@]1(O[C@@H](O)S)CC[C@H]1[SiH3] → C[C@]1(OC=O)CC[C@H]1[SiH3].S: -20 ± 3, 145 ± 3
CCC(O)(S)OC → C/C=C(\O)OC.S: +91 ± 2, 190 ± 2
C=CCCC(O)(S)C#N → C=CCCC(=O)C#N.S: +42 ± 3, 207 ± 3
CC(=O)CCC(O)(S)C#N → CC(=O)CCC(=O)C#N.S: +47 ± 3, 210 ± 3
C[C@]1(S)CC[Si@@H](O)[C@]1(P)SN → C=C1CC[Si@@H](O)[C@]1(P)SN.S: +89 ± 3, 264 ± 3
CC(CS)SCl → C=C(C)SCl.S: +83 ± 2, 300 ± 2
C[C@](N)(O[SiH3])[C@H](S)CO → CC(N)(/C=C/O)O[SiH3].S: +87 ± 3, 310 ± 3
CCCC(N)CS → C=C(N)CCC.S: +61 ± 2, 314 ± 2
C[C@H](S)[C@@](C)(CCO)[C@@H](N)Br → C=C[C@@](C)(CCO)[C@@H](N)Br.S: +81 ± 3, 317 ± 4
N#CC(O)CS → C=C(O)C#N.S: +78 ± 2, 329 ± 2